Calculated reactions, lowest barriers found (gas phase, no zero-point energy; products apart)

From CSC(=O)C(C)SC

| product | barrier (kcal/mol) | reaction energy (kcal/mol) | kind |
|---|---|---|---|
| C/C=C(/O)SC.C=S | 52.2 ± 0.6 | +46.7 ± 0.6 |  |
| C/C=C(\O)SC.C=S | 53.5 ± 0.6 | +45.7 ± 0.6 |  |
| CS/C(C)=C(\O)SC | 70.3 ± 0.6 | +15.2 ± 0.6 | [1,3] hydrogen shift |
| CS/C(C)=C(/O)SC | 72.2 ± 0.6 | +19.5 ± 0.6 | [1,3] hydrogen shift |
| CS.CSC(C)=C=O | 73.2 ± 0.6 | +35.4 ± 0.6 | loss of methanethiol |
| CS[C@@H]1C[C@@]1(O)SC | 85.1 ± 2.1 | +29.4 ± 0.6 |  |

From O=CC(=O)Cl

| product | barrier (kcal/mol) | reaction energy (kcal/mol) | kind |
|---|---|---|---|
| O=CCl.[C-]#[O+] | 33.4 ± 0.4 | -3.0 ± 0.4 | loss of carbon monoxide |
| O[C]Cl.[C-]#[O+] | 61.5 ± 0.3 | +43.6 ± 0.4 | loss of carbon monoxide |